Loss of formaldehyde: 8 computed examples (electronic energies, gas phase; products apart; closed-shell steps only; ±0.02 eV)

(reaction energy, barrier; eV)
CN1BCOC/C1=C/F → C=O.CN1BC/C1=C/F: 1.38, 3.73
COC(S)/C(F)=C/N → C=O.NC/C(F)=C\S: 0.62, 2.18
COC(S)/C(F)=C/N → C=O.NC/C(F)=C/S: 0.54, 2.17
CC/C(=C\CO)CF → C=C(CC)CF.C=O: 0.79, 3.76
CC[C@H]1C[C@]1(O)CCO → C=O.CC[C@H]1C[C@@]1(C)O: 0.77, 4.05
COC(C)N=C(C)C → C/C=N/C(C)C.C=O: 0.60, 2.06
C=C=C(CO)C(C)(O)F → C=O.CC#CC(C)(O)F: 0.99, 2.08
CCCC(C=O)CF → C=O.CCC/C=C/F: 1.29, 3.35